Computed reactions, easiest found (electronic energies, gas phase; products apart; closed-shell steps only)

Start: C=C(C)OCNCC

| product | barrier (kcal/mol) | reaction energy (kcal/mol) |
|---|---|---|
| C=C(C)O.C=NCC | 48 ± 1 | 15 ± 1 |
| C=C=C.CCNCO | 82 ± 1 | 35 ± 1 |
| C.C=NCOC(=C)C | 93 ± 2 | 19 ± 1 |


Start: CSCONCO

| product | barrier (kcal/mol) | reaction energy (kcal/mol) |
|---|---|---|
| C=O.CSCON | 53 ± 1 | 21 ± 1 |
| C=NOCSC.O | 61 ± 1 | 6 ± 1 |
| C=O.CSNCO | 64 ± 2 | -10 ± 1 |